Calculated reactions, lowest barriers found (gas phase, electronic energies; products apart)

product, reaction energy, barrier (kJ/mol)

Reactions of CC1=COC1(O)CO
C/C(C=O)=C(\O)CO	-95 ± 1	73 ± 1
C/C(=C/O)C(=O)CO	-132 ± 1	177 ± 1
C=O.CC1=C(O)OC1	102 ± 1	243 ± 1


Reactions of C#C[C@@H]1[C@H](C)[C@H]2C[C@@H]12
C=C=C[C@@H]1C[C@@H]1C=C	-25 ± 1	185 ± 1
C#CC1=C[C@H](C)[C@H]1C	-42 ± 1	318 ± 1
C#CC1=CCCC1C	-138 ± 1	479 ± 2


Reactions of C[C@@]1(N)O[C@@H](F)C[C@]1(O)Cl
C[C@@]1(N)O[C@@H](F)C=C1O.Cl	68 ± 3	153 ± 3
C[C@@]1(N)O[C@@H](F)CC1=O.Cl	44 ± 3	156 ± 3
C[C@@]1(N)OC=C[C@]1(O)Cl.F	81 ± 3	217 ± 3
C[C@@](N)(F)[C@@](O)(Cl)CC=O	26 ± 3	221 ± 3
C=C(N)[C@@](O)(Cl)C[C@@H](O)F	61 ± 3	227 ± 3
CC(=N)[C@@](O)(Cl)C[C@@H](O)F	24 ± 3	254 ± 3
C=C1O[C@@H](F)C[C@]1(O)Cl.N	104 ± 3	317 ± 3


Reactions of C=C(COC)/C(C#CC)=N\C
C=N/C(C#CC)=C(\C)COC	-30 ± 3	148 ± 3


Reactions of C[C@@H]1[C@]2(Cl)C[C@]12O
C=C(Cl)/C(O)=C/C	-153 ± 2	167 ± 2
C=C(O)/C(Cl)=C/C	-159 ± 2	193 ± 9


Reactions of C#C/N=C(\N=C/N)C(=C)S
C=C(S)C1=NC(N)C=C=N1	58 ± 3	95 ± 3